Loss of methane, calculated (electronic energies, gas phase; products apart; closed-shell steps only)

reaction energy, barrier in kcal/mol
CC[C@@](C)(N)C[C@H](C)Cl → C.CCC(=N)CC(C)Cl: +10.8 ± 0.6, 103.5 ± 0.6
CC1(N)CCBO1 → C.N=C1CCBO1: +14.2 ± 0.5, 94.1 ± 2.1
COC(C)(N)COC[SiH3] → C.COC(=N)COC[SiH3]: +5.8 ± 0.6, 90.1 ± 2.1
CC/C=C(\C)NCF → C.C=CC(=C)NCF: +18.3 ± 0.6, 78.5 ± 2.1
C[BH-](C)[OH+]CS → C.CBOCS: -24.6 ± 0.4, 29.3 ± 0.4
CC(C)CC(C)(C)P → C.CC(=P)CC(C)C: +14.7 ± 0.6, 85.4 ± 2.1
C[C@@]1(O)N=CCN[C@H](BN)O1 → C.NBC1NC=CN=C(O)O1: +1.1 ± 0.8, 78.7 ± 0.8
CC1=C(S)C1C → C.CC1=CC1=S: +8.3 ± 0.4, 72.3 ± 0.4
CC(=O)N(C)/N=C(\C)S → C.C=C(S)/N=N/C(C)=O: +31.7 ± 0.6, 80.7 ± 2.1